Computed activation energies (gas phase, no zero-point energy; relative to separate molecules; from a machine-learned potential)

Reactions of C=CC1(C)CP1.O=C=C1NC1Br

| product | barrier (kJ/mol) | kind |
|---|---|---|
| C[C@@]1(CCC(=O)C2=N[C@H]2Br)CP1 | 69 ± 4 | addition |
| C[C@@H](C(=O)C1=N[C@@H]1Br)[C@]1(C)CP1 | 109 ± 4 | addition |
| C[C@@H](C(=O)C1=N[C@H]1Br)[C@]1(C)CP1 | 112 ± 4 | addition |

Reactions of C=C1C=[N+]([BH-](C)C(C)(C)Cl)C1S

| product | barrier (kJ/mol) | kind |
|---|---|---|
| C=C=C/[N+](=C\S)[BH-](C)C(C)(C)Cl | 194 ± 4 | ring opening |
| C[BH-]([N+]1=CC2(C)SC12)C(C)(C)Cl | 258 ± 9 |  |
| CB(N1C=C(C)C1S)C(C)(C)Cl | 265 ± 4 | [1,5] hydrogen shift |
| C=C(C=S)/C=[NH+]/[BH-](C)C(C)(C)Cl | 277 ± 4 |  |
| C[BH-]([N+]1=C(S)C2CC21)C(C)(C)Cl | 339 ± 9 |  |
| C[BH-]([N+]1=C(S)C(C)=C1)C(C)(C)Cl | 389 ± 4 | [1,5] hydrogen shift |